Easiest reactions found, calculated (gas phase, no zero-point energy; products apart; ±5 kJ/mol)

**CS[C@@H]1C=C[C@@H](c2ccc(C#N)cc2)C=C1**

| product | reaction energy (kJ/mol) | barrier (kJ/mol) | kind |
|---|---|---|---|
| C=S.N#Cc1ccc(C2C=CC=CC2)cc1 | 120 | 180 |  |
| CSC1=C[C@H]2[C@@H](C1)[C@@H]2c1ccc(C#N)cc1 | 31 | 280 |  |